Retro-[2+2] cycloaddition: 12 computed examples (gas phase, no zero-point energy; products apart; closed-shell steps only; machine-learned potential)

barrier, reaction energy in kcal/mol
C[C@H]1CN2OCO[C@H]12 | C1=NOCO1.C=CC | 71 ± 1 | 6 ± 1
CN[C@]1(C)CO[C@@H]1N | C=C(C)NC.NC=O | 56 ± 1 | -12 ± 1
N[C@H]1C[C@@H](F)O1 | C=CF.NC=O | 57 ± 1 | 4 ± 1
C=C(C)[C@H]1N=C[C@H]1[SiH3] | C#N.C=C(C)/C=C\[SiH3] | 44 ± 2 | -1 ± 1
C[C@H]1O[C@@H](CS)[C@H]1CCl | C/C=C\CCl.O=CCS | 61 ± 1 | 10 ± 1
N#CN1CCC1O | C=CO.C=NC#N | 54 ± 1 | 22 ± 1
C=C1CC(SP)O1 | C=C=C.O=CSP | 71 ± 1 | 17 ± 1
BOC1(C)C=C(N)O1 | BOC(C)=O.C#CN | 51 ± 1 | 15 ± 1
ClC1(Cl)O[C@H]2OC[C@H]21 | C1=COC1.O=C(Cl)Cl | 30 ± 1 | 11 ± 1
C/N=C1\C(=O)OC1N=O | CN=C=CN=O.O=C=O | 38 ± 1 | -16 ± 1
CN[C@@H]1[C@H](Br)N(CN)[C@@H]1ON | CN/C=C\Br.NC/N=C/ON | 73 ± 2 | 11 ± 1
CN[C@]1(C)CO[C@@H]1N | C=O.CN/C(C)=C\N | 42 ± 1 | 14 ± 1